Calculated reaction energies (gas phase, electronic energies; relative to the pair in contact; products in contact)

reactant: N#C[CH2-:3].N#Cc1ccc([CH2:1][Br:2])cc1
product: N#Cc1ccc([CH2:1][CH2:3]C#N)cc1.[Br-:2]
bonds: broken C1–Br2; formed C1–C3
reaction energy: -62.2 ± 0.9 kcal/mol

reactant: N#C[CH2-:2].N#Cc1ccc([CH2:1]Br)cc1
product: N#C[CH3:2].N#Cc1ccc([CH-:1]Br)cc1
bonds: broken C1–H3; formed H3–C2
reaction energy: -11.9 ± 0.9 kcal/mol

reactant: N#Cc1ccc([CH2:1]Br)[cH:2]c1.[CH2-][C:3]#[N:4]
product: C=[CH:3][N-:4][CH:2]1C=C(C#N)C=C/C1=[CH:1]/Br
bonds: broken C1–H5; formed C2–N4, H5–C3
reaction energy: 34.3 ± 0.9 kcal/mol

reactant: FC[CH2:1][Br:2].[O-]P(O)(O)=[O:3]
product: O=P(O)(O)[O:3][CH2:1]CF.[Br-:2]
bonds: broken C1–Br2; formed C1–O3
reaction energy: -12.8 ± 0.7 kcal/mol

reactant: F[CH2:3][CH2:1][Br:2].[O-]P(O)(O)=[O:4]
product: F[CH:3]=[CH2:1].O=P(O)(O)[OH:4].[Br-:2]
bonds: broken C1–Br2, C3–H5; formed H5–O4
reaction energy: -16.5 ± 0.7 kcal/mol

reactant: [Cl-:3].c1csc([CH2:1][Br:2])c1
product: [Br-:2].c1csc([CH2:1][Cl:3])c1
bonds: broken C1–Br2; formed C1–Cl3
reaction energy: -5.5 ± 0.6 kcal/mol

reactant: [Cl-:4].c1c[cH:3]sc1[CH2:1][Br:2]
product: C1=C[CH:3]([Cl:4])SC1=[CH2:1].[Br-:2]
bonds: broken C1–Br2; formed C3–Cl4
reaction energy: 9.7 ± 0.6 kcal/mol

reactant: [Cl-:4].c1c[cH:3]c([CH2:1][Br:2])s1
product: C1=C[CH:3]([Cl:4])C(=[CH2:1])S1.[Br-:2]
bonds: broken C1–Br2; formed C3–Cl4
reaction energy: 13.8 ± 0.6 kcal/mol

reactant: BrCc1cc[cH:1][s:2]1.[Cl-:3]
product: BrC/C(=C/C=[CH:1]/[Cl:3])[S-:2]
bonds: broken C1–S2; formed C1–Cl3
reaction energy: 30.8 ± 0.6 kcal/mol

reactant: BrC[c:1]1[cH:2]cc[s:3]1.[Cl-:4]
product: BrC[C:1]#[C:2]/C=C\[S-:3].[ClH:4]
bonds: broken C1–S3, C2–H5; formed H5–Cl4
reaction energy: 56.8 ± 0.6 kcal/mol

reactant: Br[CH2:1][Br:2].[BH4-:3]
product: Br[CH3:1].[Br:2][BH3-:3]
bonds: broken C1–Br2, B3–H4; formed C1–H4, Br2–B3
reaction energy: -48.5 ± 0.3 kcal/mol

reactant: Br[CH2:1]Br.[BH4-:2]
product: Br[CH:1](Br)[BH3-:2].[H:3][H:4]
bonds: broken C1–H3, B2–H4; formed C1–B2, H3–H4
reaction energy: -5.8 ± 0.3 kcal/mol

reactant: N#C[CH2-:4].[CH2:1]([Br:2])[CH3:3]
product: N#C[CH3:4].[Br-:2].[CH2:1]=[CH2:3]
bonds: broken C1–Br2, C3–H5; formed H5–C4
reaction energy: -37.3 ± 0.5 kcal/mol

reactant: C[CH2:1]Br.N#C[CH2-:2]
product: C[CH-:1]Br.N#C[CH3:2]
bonds: broken C1–H3; formed H3–C2
reaction energy: 16.2 ± 0.4 kcal/mol

reactant: Br[CH2:1][CH3:2].N#C[CH2-:3]
product: Br[CH2-:1].N#C[CH2:3][CH3:2]
bonds: broken C1–C2; formed C2–C3
reaction energy: 17.1 ± 0.4 kcal/mol

reactant: C=[O+:2][CH3:3].NC(CBr)=[O:1]
product: C=[O:2].[NH2+]=C(CBr)[O:1][CH3:3]
bonds: broken O2–C3; formed O1–C3
reaction energy: -14.3 ± 0.6 kcal/mol